Easiest calculated reactions found for C#CCCC#N, by partner (gas phase, electronic energies; relative to separate molecules; closed-shell steps only; ±3 kJ/mol)

barrier and reaction energy in kJ/mol
1,3-butadiene → N#CCCC1=CCC=CC1   107   -248
hydrogen bromide → C#CCCC(=N)Br   133   -22
N,N-dimethylvinylamine → C#CCC=C=NC(C)N(C)C   145   +35
trimethylphosphine → C=C(CCC#N)CP(C)C   324   -155